Loss of hydrogen fluoride, calculated reaction energy and barrier (gas phase, no zero-point energy; products apart; closed-shell steps only; machine-learned potential, ±0.6 kcal/mol)

(reaction energy, barrier; kcal/mol)
C/C(F)=C(/C)C(N)F → C/C(F)=C(/C)C=N.F: 11.0, 39.2
C[C@@]1(F)C=NS[C@](C)(F)N1 → C=C1NC(C)(F)C=NS1.F: 16.1, 46.9
N[C@@H]1C[C@@H]1[C@@H](N)F → F.NC1CC=CN1: -2.3, 59.0
O=C(CCF)CC(O)CF → C=CC(=O)CC(O)CF.F: 11.8, 59.3
COC(F)C#CCF → COC=C=C=CF.F: 21.5, 63.6
C=NC(=C)C1=CNC1F → C=NC(=C)C1=CN=C1.F: 41.4, 69.5